Calculated reaction path (gas phase, electronic energies; machine-learned potential, ±2 kJ/mol)

C=C[C@@H](C)C1=C[C@@H]1C → C=C/C(C)=C\C=C\C

20
reactant, positions in Å
C 1.6 -1.8 -1.5
C 0.8 -0.9 -1.9
C 0.1 0.2 -1.2
C -1.4 0.0 -1.2
C 0.6 0.3 0.2
C 1.3 0.0 1.3
C 0.3 1.1 1.5
C -0.9 1.0 2.3
H 2.0 -2.6 -2.1
H 1.9 -1.8 -0.4
H 0.5 -0.9 -3.0
H 0.3 1.2 -1.7
H -1.7 -0.9 -0.7
H -1.9 0.9 -0.7
H -1.8 0.0 -2.2
H 2.1 -0.6 1.7
H 0.7 2.2 1.5
H -1.3 -0.1 2.2
H -0.7 1.2 3.4
H -1.7 1.6 2.0

20
transition state, 239 kJ/mol above the reactant
C 1.5 -1.9 -1.4
C 0.5 -1.1 -1.8
C -0.1 -0.1 -1.0
C -1.4 0.6 -1.5
C 0.6 0.4 0.1
C 1.5 0.3 1.1
C 0.3 1.1 1.5
C -0.8 0.5 2.4
H 1.9 -2.7 -2.0
H 2.1 -1.6 -0.5
H -0.0 -1.4 -2.7
H 0.8 1.1 -0.8
H -2.2 -0.1 -1.2
H -1.5 1.5 -1.0
H -1.4 0.7 -2.5
H 2.1 -0.5 1.6
H 0.4 2.2 1.5
H -0.9 -0.6 2.2
H -0.6 0.7 3.4
H -1.8 0.9 2.2

20
product, -156 kJ/mol relative to the reactant
C 0.9 -2.0 -1.3
C -0.0 -1.2 -1.8
C -0.2 0.3 -1.5
C -0.5 1.1 -2.7
C -0.2 0.8 -0.3
C -0.0 0.1 1.0
C 0.0 0.7 2.2
C 0.2 0.0 3.5
H 1.0 -3.0 -1.6
H 1.6 -1.6 -0.6
H -0.7 -1.6 -2.6
H -0.3 1.9 -0.2
H -1.3 0.8 -3.3
H -0.6 2.2 -2.4
H 0.4 1.1 -3.4
H -0.0 -1.0 1.0
H 0.0 1.8 2.2
H 0.2 -1.0 3.4
H 1.0 0.4 4.0
H -0.7 0.3 4.1

Changing bonds at start, saddle and product (Å; atoms numbered as listed): C3–H12 1.10, 1.52, 2.08; C5–C7 1.51, 1.50, 2.45; C5–H12 2.08, 1.20, 1.09


CCC(S)(Cl)C=O → CCC(=S)C=O.Cl (loss of hydrogen chloride)

14
reactant, positions in Å
C 1.1 -1.5 -0.4
C -0.1 -0.6 -0.6
C -0.2 0.5 0.5
S 1.2 1.5 0.5
Cl -0.5 -0.3 2.1
C -1.4 1.4 0.2
O -2.1 1.3 -0.8
H 1.1 -2.3 -1.2
H 1.1 -2.0 0.6
H 2.1 -1.0 -0.5
H -1.0 -1.2 -0.6
H -0.0 -0.1 -1.6
H 0.8 2.4 1.4
H -1.6 2.1 1.0

14
transition state, 167 kJ/mol above the reactant
C 1.3 -1.4 -0.8
C 0.0 -0.6 -0.8
C -0.1 0.5 0.2
S 1.2 1.1 1.0
Cl -1.2 0.6 2.8
C -1.4 1.2 0.3
O -2.4 0.8 -0.4
H 1.3 -2.1 -1.5
H 1.5 -1.8 0.2
H 2.2 -0.7 -1.0
H -0.8 -1.2 -0.6
H -0.2 -0.1 -1.8
H 0.4 1.6 2.0
H -1.5 2.2 0.8

14
product, 36 kJ/mol relative to the reactant
C 1.6 -1.1 -1.2
C 0.2 -0.6 -1.1
C -0.2 0.2 0.2
S 0.9 0.5 1.3
Cl -1.1 2.2 4.0
C -1.6 0.6 0.3
O -2.4 0.4 -0.5
H 1.7 -1.6 -2.1
H 1.8 -1.8 -0.4
H 2.3 -0.3 -1.2
H -0.6 -1.4 -1.2
H -0.1 0.1 -1.9
H -0.4 1.7 3.1
H -1.8 1.2 1.2

Changing bonds at start, saddle and product (Å; atoms numbered as listed): C3–Cl5 1.80, 2.80, 4.46; S4–H13 1.34, 1.40, 2.44; Cl5–H13 3.02, 2.05, 1.29


CCC#CC1=NNOC1 → CCC#C[C-](CO)[N+]#N

17
reactant, positions in Å
C -2.7 1.3 1.2
C -1.4 2.0 1.0
C -0.3 1.1 0.4
C 0.5 0.3 0.0
C 1.5 -0.6 -0.5
N 2.7 -0.4 -0.6
N 3.3 -1.5 -1.1
O 2.3 -2.4 -1.6
C 1.1 -2.0 -0.9
H -3.0 0.9 0.2
H -2.6 0.5 1.9
H -3.4 2.0 1.5
H -1.5 2.8 0.2
H -1.0 2.4 1.9
H 3.9 -1.3 -1.9
H 0.2 -2.1 -1.5
H 1.0 -2.7 0.0

17
transition state, 128 kJ/mol above the reactant
C -2.7 1.3 1.0
C -1.3 2.0 0.8
C -0.3 1.1 0.4
C 0.6 0.3 0.1
C 1.5 -0.7 -0.3
N 2.8 -0.5 -0.3
N 3.7 -1.2 -0.8
O 2.1 -2.5 -1.7
C 1.1 -2.1 -0.9
H -3.0 0.8 0.1
H -2.6 0.5 1.8
H -3.4 2.0 1.3
H -1.4 2.8 0.1
H -1.0 2.5 1.8
H 3.3 -1.5 -1.8
H 0.2 -1.8 -1.4
H 1.0 -2.8 -0.0

17
product, -75 kJ/mol relative to the reactant
C -2.6 1.5 0.3
C -1.2 2.1 0.2
C -0.1 1.0 0.2
C 0.7 0.1 0.3
C 1.6 -0.9 0.3
N 2.8 -0.7 0.7
N 3.9 -0.5 1.1
O 1.5 -2.3 -1.7
C 1.3 -2.3 -0.3
H -2.8 0.8 -0.4
H -2.7 1.0 1.3
H -3.3 2.3 0.3
H -1.1 2.6 -0.8
H -1.0 2.8 1.0
H 0.9 -1.7 -2.1
H 0.3 -2.6 -0.1
H 2.0 -3.0 0.1

Changing bonds at start, saddle and product (Å; atoms numbered as listed): N7–O8 1.47, 2.24, 4.09; N7–H15 1.02, 1.07, 4.49; O8–H15 1.96, 1.54, 0.96